Isomers by computed energy, kJ/mol (electronic energies, gas phase; best shapes found; ±2 kJ/mol)

| isomer | energy |
|---|---|
| N=C(CN)C1=CC1 | 0 |
| NCC(N)=C1C=C1 | 61 |
| NC1(C2=CC2)CN1 | 73 |

| isomer | energy |
|---|---|
| C/C=N\C(=O)CC#N | 0 |
| N#CCC1=NCCO1 | 0 |
| N#C/C=C1/NCCO1 | 22 |